Easiest reactions found, calculated (gas phase, no zero-point energy; products apart; closed-shell steps only; from a machine-learned potential, ±4 kJ/mol)

**O=[N+]([O-])NC(=S)Nc1ccncc1**
* N=[N+]([O-])O.S=C=Nc1ccncc1, ΔE 92 kJ/mol, barrier 139 kJ/mol
* [O-]/[N+](O)=N\C(=S)Nc1ccncc1, ΔE 57 kJ/mol, barrier 171 kJ/mol
* O=NO.c1cc(/N=C2/NS2)ccn1, ΔE 148 kJ/mol, barrier 194 kJ/mol

**CC(=O)CNC(N)=S**
* CC(=O)CNC(=N)S, ΔE 70 kJ/mol, barrier 169 kJ/mol
* CC(=O)C/N=C(\N)S, ΔE 63 kJ/mol, barrier 182 kJ/mol
* CC1=CNC(N)(S)O1, ΔE 109 kJ/mol, barrier 188 kJ/mol
* CC(=O)C[NH2+]C(=N)[S-], ΔE 117 kJ/mol, barrier 203 kJ/mol
* CC(=O)C/N=C(/[NH3+])[S-], ΔE 128 kJ/mol, barrier 205 kJ/mol
* C=C1CNC(N)(S)O1, ΔE 116 kJ/mol, barrier 223 kJ/mol
* C/C(O)=C\NC(N)=S, ΔE 49 kJ/mol, barrier 279 kJ/mol
* C=C(O)CNC(N)=S, ΔE 57 kJ/mol, barrier 309 kJ/mol

**Nc1ccc(NC(=S)NF)cc1**
* F.Nc1ccc(/N=C2/NS2)cc1, ΔE 1 kJ/mol, barrier 85 kJ/mol
* Nc1ccc([NH2+]/C([S-])=N/F)cc1, ΔE 95 kJ/mol, barrier 194 kJ/mol
* Nc1ccc(/N=C(\S)NF)cc1, ΔE 62 kJ/mol, barrier 321 kJ/mol
* NC1=C[C@H]2SC(NF)=N[C@H]2C=C1, ΔE 115 kJ/mol, barrier 333 kJ/mol
* NC1=CC/C(=N/C(=S)NF)C=C1, ΔE 138 kJ/mol, barrier 343 kJ/mol

**C#CCNC(=S)NCc1ccccc1**
* C1=CSC(NCc2ccccc2)=NC1, ΔE -99 kJ/mol, barrier 302 kJ/mol
* C#C.c1ccc(CNC2=NCS2)cc1, ΔE 145 kJ/mol, barrier 338 kJ/mol
* C#C.C=NC(=S)NCc1ccccc1, ΔE 113 kJ/mol, barrier 344 kJ/mol
* C#CCNC1=NC[C@H]2C=CC=C[C@@H]2S1, ΔE 117 kJ/mol, barrier 349 kJ/mol
* SC1(NCc2ccccc2)C=C=CN1, ΔE 194 kJ/mol, barrier 378 kJ/mol